Hydrogen shift, calculated (gas phase, no zero-point energy; closed-shell steps only; from a machine-learned potential)

barrier, reaction energy in kcal/mol
Nc1ccc(C/C(=N\O)Oc2ccccc2)cc1 → N=C1C=CC(C/C(=N\O)Oc2ccccc2)=CC1: 81.1 ± 1.3, 26.8 ± 1.3
FCC1=CSC2(CC2)N1 → FCC1=C[SH+]C2(CC2)[N-]1: 58.1 ± 0.6, 38.3 ± 0.6
CCC1(CCl)CNN1C → CCC1(CCl)[CH-]N[NH+]1C: 84.0 ± 0.6, 69.3 ± 0.6
CC(C)C1=CNCS1 → CC(C)C1[CH-][NH+]=CS1: 61.9 ± 0.6, 29.8 ± 0.6
C/C=C/SC1CCC=NN1 → C/C=C/SC1[CH-]CC=N[NH2+]1: 76.8 ± 0.7, 71.8 ± 0.7
CN1CCNC1=O → CN1[CH-]C[NH2+]C1=O: 83.2 ± 0.5, 75.7 ± 0.5